Loss of methane: 12 computed examples (gas phase, electronic energies; products apart, ions in contact; closed-shell steps only; machine-learned potential)

barrier, reaction energy in kcal/mol
CC1=C[C@H](F)[C@@]2(C)SNN=C12 | C.CC1=CC(F)c2snnc21 | 78.4 ± 0.8 | 3.4 ± 0.8
C[C@]1(S)C(N)=C(O)N[C@@H]1F | C.NC1=C(S)C(F)N=C1O | 79.9 ± 0.7 | 6.5 ± 0.7
CC(=C=N)/C(Br)=C(\N)CN | C.N=C=C=C(Br)C(=N)CN | 79.5 ± 2.1 | 31.3 ± 0.7
C=CC1C[NH+]1[BH2-]C | BN1CC1C=C.C | 49.0 ± 0.5 | -0.2 ± 0.5
C[C@H](O[C@](C)(O)F)N(C)C | C.CC(OC(=O)F)N(C)C | 88.2 ± 0.7 | 3.6 ± 0.7
CO[C@]1(O[C@H](C)NO)CCN1 | C.COC1(O/C=N\O)CCN1 | 104.8 ± 0.8 | 11.8 ± 0.8
CO/C(N)=C/C(C)(C)N | C.COC(=N)/C=C(\C)N | 60.6 ± 0.6 | 5.8 ± 0.6
C=C(NCC)C(N)Cl | C.C=NC(=C)C(N)Cl | 107.5 ± 0.6 | 22.3 ± 0.6
CCC(C)(O)N(C)COC | C.CCC(=O)N(C)COC | 74.9 ± 0.7 | -6.5 ± 0.7
CC1=CC[C@H](C=S)[C@@]1(C)Cl | C.CC1=C(Cl)C(C=S)C=C1 | 79.8 ± 0.7 | 20.3 ± 0.7
COCC/C=C1/C=CC=[S+]1 | C.O=CC/C=C1/C=CC=[S+]1 | 96.1 ± 2.1 | 4.5 ± 0.7
CNC(C)(C)[C@H]1C[C@@H]1C | C.C/N=C(\C)[C@H]1C[C@@H]1C | 101.6 ± 0.6 | 10.5 ± 0.6